[R]c1ccco1: calculated barriers against R (gas phase, electronic energies; closed-shell steps only; lowest routes found)

R = mercapto: Sc1ccco1 → O=CC=C=CS

| R | barrier (kcal/mol) | reaction energy (kcal/mol) |
|---|---|---|
| carbamoyl | 91.5 ± 0.6 | 30.5 ± 0.6 |
| silyl | 85.5 ± 0.4 | 26.6 ± 0.5 |
| vinyl | 93.0 ± 0.3 | 29.8 ± 0.3 |
| mercapto | 82.2 ± 0.4 | 28.7 ± 0.4 |
| chloromethyl | 90.9 ± 0.5 | 29.6 ± 0.5 |
| dihydroxyboryl | 87.6 ± 0.6 | 28.5 ± 0.6 |
| carboxy | 92.9 ± 0.3 | 29.3 ± 0.4 |
| allyl | 90.6 ± 0.3 | 29.7 ± 0.3 |
| bromo | 90.2 ± 0.4 | 27.5 ± 0.4 |